Calculated reactions and barriers (gas phase, no zero-point energy; relative to the pair in contact; products in contact; machine-learned potential)

reactant: C=CCC#[C-:1].[OH2:2]
product: C=CCC#[CH:1].[OH-:2]
bonds: broken H3–O2; formed C1–H3
reaction energy: +0.46 ± 0.01 eV
barrier: 1.20 ± 0.01 eV

reactant: [C-]#[C:1][CH2:2]C=C.[OH2:3]
product: C=C[CH3:2].[C-]#[C:1][OH:3]
bonds: broken C1–C2, O3–H4; formed C1–O3, C2–H4
reaction energy: +1.39 ± 0.01 eV
barrier: 5.28 ± 0.02 eV